Isomers by computed energy, kcal/mol (gas phase, no zero-point energy; best shapes found; ±0.7 kcal/mol)

isomer,energy
CC1NC=NC(=O)C1(C)C,0
COC1=NC=N[C@H](C)[C@@H]1C,18
COC1=NCNC(C)=C1C,21
COC1=C(C)C(C)NC=N1,25
COC1=NCN[C@H]2C[C@@]12C,37
COC1=NCN2[C@H](C)[C@]12C,38
C=CC(C)/C(=N\C=N)OC,39

---

isomer,energy
C=C=C=C(C)C(=O)S,0
CC(=C=O)C#CCS,7
CC(=C=C=CS)C=O,7
CC1=C(C2CS2)C1=O,8
C=C1C(=O)/C1=C\CS,29
CC1=C(O)C1=C=CS,45

---

isomer,energy
N=CC(=O)OC(F)(F)CN,0
NCC(F)(F)C(=[NH2+])C(=O)[O-],11
NCC(F)(F)OC(N)=C=O,25
NCC(F)(F)OC([O-])=C=[NH2+],30
N=C=C(O)OC(F)(F)CN,34

---

isomer,energy
C=C=C(C)C(C)/C(N)=N/S,0
CC#CCN([S-])C(=[NH2+])CC,7
CC#CCN(S)C(=N)CC,12
CC#CCN(S)/C(N)=C\C,23
CC#CC[NH+]([S-])C(=N)CC,28